Isomers, calculated energies in eV (gas phase, electronic energies; best shapes found)

isomer,energy
C[C@@H]1CCS[C@H](C)C1,0.00
C[C@@H]1C[C@H](C)[C@@H](C)S1,0.02 ± 0.02
C/C=C/C(C)CCS,0.94 ± 0.02
C=C[C@@H](C)C[C@@H](C)S,0.97 ± 0.02
C=CCC(C)CCS,1.05 ± 0.02
C=CCCSC(C)C,1.05 ± 0.02

---

isomer,energy
C[C@@H]1CCC=C2OCS[C@H]21,0.00
CC1C=C(OC=S)CCC1,0.30 ± 0.03
C=[O+]C1=CCC[C@@H](C)[C@@H]1[S-],3.14 ± 0.09

---

isomer,energy
OC(S)c1ccccc1,0.00
O[C@@H]1S[C@@]12C=CC=CC2,1.23 ± 0.03
S[C@@H]1O[C@@]12C=CC=CC2,1.87 ± 0.03

---

isomer,energy
CNC(=O)S[SiH3],0.00
COC(=S)N[SiH3],0.38 ± 0.02
COC(=N)S[SiH3],0.90 ± 0.02
CO[C]N[SiH2]S,1.21 ± 0.02